Computed reactions and their energies (electronic energies, gas phase; products apart; from a machine-learned potential, ±3 kJ/mol)

Reactions of [N-]=[N+]=NCC(=O)NCc1ccccc1
  N#N.N=CC(=O)NCc1ccccc1   energy change -221 kJ/mol
  C=NC(=O)NCc1ccccc1.N#N   energy change -214 kJ/mol
  N=N/N=C/C(=O)NCc1ccccc1   energy change +47 kJ/mol
  N=N/N=C\C(=O)NCc1ccccc1   energy change +62 kJ/mol
Reactions of CC(=O)NCC(F)(F)F
  C/C(O)=N\CC(F)(F)F   energy change +53 kJ/mol
  C=C(O)NCC(F)(F)F   energy change +107 kJ/mol
  CC(=O)NC=C(F)F.F   energy change +132 kJ/mol
  C=C=O.NCC(F)(F)F   energy change +165 kJ/mol
  C.O=C=NCC(F)(F)F   energy change +75 kJ/mol
  C=N.CC(=O)C(F)(F)F   energy change +187 kJ/mol